Calculated reaction energies (electronic energies, gas phase; relative to separate molecules; machine-learned potential, ±3 kJ/mol)

NN.O=Cc1ccco1
  NNC(O)c1ccco1   energy change -54 kJ/mol  (addition)
  NNC1(C=O)C=CCO1   energy change -2 kJ/mol  (addition)